Calculated reactions (electronic energies, gas phase; reactants and products apart; closed-shell steps only)

C[C@@]1(N)C[C@@H:3]([CH3:4])[CH2:2]C1=[CH2:1]>>CC(N)(C[CH:3]=[CH2:4])C([CH3:1])=[CH2:2]
broken C2–C3, C4–H5; formed C1–H5
barrier 2.94 ± 0.03 eV, reaction energy 0.80 ± 0.03 eV

C[C@@H]1C[C@@](C)([NH2:3])[C:2](=[CH2:1])C1>>C[C@@H]1C[C@]2(C)[C@:2]([CH3:1])(C1)[NH:3]2
broken N3–H4; formed C1–H4, C2–N3
barrier 3.09 ± 0.03 eV, reaction energy 0.19 ± 0.03 eV

C=C1C[C@H](C)[CH2:1][C@@:2]1(C)[NH2:3]>>C=C1CC(C)[CH:1]=[C:2]1C.[NH3:3]
broken C1–H4, C2–N3; formed N3–H4
barrier 3.11 ± 0.03 eV, reaction energy 0.39 ± 0.03 eV

C=C1C[C@H](C)C[C@@:1]1([CH3:2])[NH2:3]>>C=C1CC(C)C[C:1]1=[CH2:2].[NH3:3]
broken C1–N3, C2–H4; formed N3–H4
barrier 3.18 ± 0.03 eV, reaction energy 0.63 ± 0.03 eV

C=C1C[C@H](C)[CH2:1][C@@:2]1(C)[NH2:3]>>C=C(CC(C)[CH3:1])[C:2](C)=[NH:3]
broken C1–C2, N3–H4; formed C1–H4
barrier 4.14 ± 0.03 eV, reaction energy 0.27 ± 0.03 eV

---

CCC(=C(C)[CH3:2])C(C=O)=[CH2:1]>>CC/C(C(C)=[CH2:2])=C(\C=O)[CH3:1]
broken C2–H3; formed C1–H3
barrier 1.69 ± 0.02 eV, reaction energy -0.03 ± 0.02 eV

C=C(C=O)[C:1](C[CH3:2])=[C:3](C)C>>C=C(C=O)[C:1]1([CH:3](C)C)C[CH2:2]1
broken C2–H4; formed C1–C2, C3–H4
barrier 3.74 ± 0.09 eV, reaction energy 0.33 ± 0.02 eV

---

CCCCC[SH+][BH-](C)[C:1]1([OH:2])C[O:3]1>>CCCCC[SH+][BH-](C)[C:1](C[OH:3])=[O:2]
broken C1–O3, O2–H4; formed O3–H4
barrier 1.73 ± 0.04 eV, reaction energy -0.89 ± 0.04 eV

CCCCC[SH+][BH-](C)[C:1]1(O)[CH2:2][O:3]1>>CCCCC[SH+][BH-](C)[CH:1](O)[CH:2]=[O:3]
broken C1–O3, C2–H4; formed C1–H4
barrier 2.30 ± 0.04 eV, reaction energy -0.73 ± 0.04 eV

---

C=C[C:1]1=C2CC1[S:2][NH:3]2>>C=C[C@@:1]12C(=[NH:3])C[C@@H]1[S:2]2
broken S2–N3; formed C1–S2
barrier 0.13 ± 0.09 eV, reaction energy -3.22 ± 0.09 eV

C=CC1=C2NS[CH:2]1[CH2:1]2>>C=CC1=[CH:2]SNC1=[CH2:1]
broken C1–C2
barrier 0.69 ± 0.09 eV, reaction energy -3.63 ± 0.09 eV

---

CC(C)[O:1][C:2](C)(ON)[OH:3]>>CC(C)[OH:1].C[C:2](ON)=[O:3]
broken O1–C2, O3–H4; formed O1–H4
barrier 1.69 ± 0.03 eV, reaction energy 0.09 ± 0.03 eV

CC(C)O[C:1](C)([OH:2])[O:3]N>>CC(C)O[C:1](C)=[O:2].N[OH:3]
broken C1–O3, O2–H4; formed O3–H4
barrier 1.93 ± 0.03 eV, reaction energy 0.01 ± 0.03 eV

CC(C)O[C:1](ON)([CH3:2])[OH:3]>>CC(C)O[C:1](ON)=[O:3].[CH4:2]
broken C1–C2, O3–H4; formed C2–H4
barrier 3.69 ± 0.03 eV, reaction energy -0.19 ± 0.03 eV

---

CC(=[S:1])[C@H:2](C(C)C)[C@@H](C)[CH:3]=[O:4]>>CC1=[C:2](C(C)C)[C@@H](C)[C@@H:3]([OH:4])[S:1]1
broken C2–H5; formed S1–C3, O4–H5
barrier 1.53 ± 0.03 eV, reaction energy -0.33 ± 0.03 eV

CC(=S)[C@H](C(C)C)[C@@H:1]([CH3:2])[CH:3]=O>>CC(=S)C(C(C)C)[CH:1]=[CH2:2].O=[CH2:3]
broken C1–C3, C2–H4; formed C3–H4
barrier 3.63 ± 0.03 eV, reaction energy 1.40 ± 0.03 eV

---

C[C:1]1([NH:2]O)N[O:3]1.NB1CC1[NH2:4]>>C/[C:1](N[OH:3])=[N:2]/O.NB1CC1[NH2:4]
broken C1–O3, N2–H5, N4–H6; formed O3–H6, H5–N4
barrier 0.63 ± 0.04 eV, reaction energy -0.61 ± 0.03 eV

---

F[CH:1]1N=C2CSC=C=C2[O:2]1>>F[CH:1]=[N+]=C1CSC=C=C1[O-:2]
broken C1–O2
barrier 1.59 ± 0.09 eV, reaction energy 1.38 ± 0.09 eV

FC1N=[C:1]2[CH2:2][S:3]C=C=[C:4]2O1>>FC(N=[C:1]=[CH2:2])O[C:4]#CC=[S:3]
broken C1–C4, C2–S3
barrier 2.44 ± 0.03 eV, reaction energy 1.54 ± 0.03 eV

F[CH:1]1N=C2CSC=[C:2]=C2O1>>F[c:1]1nc2c(o1)[CH:2]=CSC2
broken C1–H3; formed C2–H3
barrier 3.10 ± 0.03 eV, reaction energy -2.12 ± 0.03 eV

F[CH:1]1[N:2]=C2CSC=C=[C:3]2[O:4]1>>F[C:1]([NH:2]C1=[C:3]=C=CSC1)=[O:4]
broken C1–H5, C3–O4; formed N2–H5
barrier 3.90 ± 0.03 eV, reaction energy 0.38 ± 0.03 eV